Calculated relative energies of isomers, kcal/mol (gas phase, electronic energies; best shapes found; machine-learned potential, ±0.6 kcal/mol)

CC(CF)POC=O  0
C[C@@H]1PO[C@H](O)[C@H]1F  0
C[C@H](PO)[C@H](F)C=O  9

---

CC(C)/C=C\C=C\N  0
C=C(C=C(C)C)CN  6
CC(C)/C=C1/CC1N  25